Calculated reactions (gas phase, no zero-point energy; relative to separate molecules; machine-learned potential, ±1.8 kJ/mol)

{
  "reactant": "C#N.N#CCN",
  "reactions_kj_mol": [
    {
      "product": "N=CN=C=CN",
      "barrier": 195,
      "type": "addition"
    },
    {
      "product": "N#CCNC=N",
      "barrier": 229,
      "type": "addition"
    },
    {
      "product": "[C-]#[N+]C(=N)CN",
      "barrier": 233,
      "type": "addition"
    },
    {
      "product": "C=N.[C-]#[N+]C=N",
      "barrier": 252
    }
  ]
}

* * *

{
  "reactant": "C#N.N#CC[SiH3]",
  "reactions_kj_mol": [
    {
      "product": "N=CN=C=C[SiH3]",
      "barrier": 176,
      "type": "addition"
    },
    {
      "product": "C=N[SiH2]CC#N",
      "barrier": 211,
      "type": "addition"
    },
    {
      "product": "C=NN=C=C[SiH3]",
      "barrier": 260,
      "type": "addition"
    },
    {
      "product": "N=C/N=C1/C[SiH2]1",
      "barrier": 273
    }
  ]
}